Easiest reactions found, calculated (gas phase, no zero-point energy; products apart; closed-shell steps only; machine-learned potential, ±0.6 kcal/mol)

{"reactant": "CSC1=C(C)NNC1C", "reactions_kcal_mol": [{"product": "CSC1=C(C)[N-][NH2+]C1C", "barrier": 54, "reaction_energy": 22, "type": "[1,2] hydrogen shift"}, {"product": "CS[C@H]1C(C)=[NH+][N-][C@H]1C", "barrier": 54, "reaction_energy": 15, "type": "hydrogen shift"}, {"product": "C.CSc1cn[nH]c1C", "barrier": 77, "reaction_energy": -16, "type": "loss of methane"}, {"product": "C.CSc1c[nH]nc1C", "barrier": 77, "reaction_energy": -16, "type": "loss of methane"}]}